[1,6] hydrogen shift: 4 computed examples (gas phase, electronic energies; closed-shell steps only; ±0.6 kcal/mol)

(barrier; kcal/mol)
C=C=N[C]C1=C(C)C1>>C#CN=C=C1CC1C  41.0
C=C1CN/C1=C(\C)OO>>CC1=C(/C(C)=[O+]\[O-])NC1  35.4
CC(=N)C(O)=C=CO>>CC(=[NH2+])C(O)=C=C[O-]  18.7
C=C=NO/C(CC)=N\C>>C=C[N-]OC(CC)=[N+]=C  46.4